Calculated relative energies of isomers, kcal/mol (gas phase, no zero-point energy; best shapes found; machine-learned potential, ±0.4 kcal/mol)

CCC(=S)CBr < C/C=C(\S)CBr < CC/C(S)=C\Br
0.0, 0.4, 3.7